Calculated reaction path (gas phase, electronic energies; ±0.7 kcal/mol)

CCCSCC(O)/N=C\N → CCCSC/C=N/C=N.O (loss of water)

Reactant (Å):
C -0.9 -1.6 -3.9
C -0.1 -1.3 -2.6
C -0.8 -1.7 -1.3
S 0.2 -1.3 0.2
C 0.1 0.5 0.1
C 0.1 1.0 1.5
O -0.1 2.5 1.5
N 1.3 0.6 2.2
C 1.5 1.0 3.4
N 0.6 1.7 4.1
H -0.5 -1.3 -4.8
H -1.9 -1.1 -3.8
H -1.1 -2.7 -3.9
H 0.1 -0.2 -2.6
H 0.9 -1.7 -2.7
H -0.9 -2.8 -1.3
H -1.8 -1.2 -1.3
H 0.9 0.9 -0.4
H -0.9 0.8 -0.4
H -0.8 0.7 2.1
H 0.7 2.8 1.1
H 2.4 0.6 3.9
H 0.9 2.0 5.0
H -0.0 2.3 3.6

Transition state (Å), 31 kcal/mol above it:
C -1.0 -1.5 -3.9
C -0.1 -1.2 -2.6
C -0.8 -1.7 -1.4
S 0.1 -1.5 0.1
C 0.1 0.3 0.3
C 0.2 0.6 1.7
O -0.2 2.4 1.7
N 1.4 0.5 2.3
C 1.5 1.0 3.5
N 0.7 2.0 3.9
H -0.5 -1.1 -4.8
H -2.0 -1.0 -3.8
H -1.2 -2.5 -4.0
H 0.0 -0.1 -2.5
H 0.8 -1.7 -2.7
H -1.0 -2.8 -1.5
H -1.8 -1.3 -1.2
H 1.0 0.7 -0.3
H -0.8 0.6 -0.1
H -0.7 0.4 2.3
H 0.5 2.9 1.2
H 2.3 0.7 4.1
H 0.9 2.4 4.8
H 0.1 2.4 2.8

Product (Å), at 9 kcal/mol:
C -0.9 -1.5 -3.9
C -0.0 -1.4 -2.6
C -0.8 -1.8 -1.4
S 0.2 -1.8 0.1
C 0.6 -0.0 0.2
C 0.6 0.4 1.7
O -1.2 2.7 1.7
N 1.7 0.8 2.2
C 1.6 1.3 3.5
N 0.8 2.2 3.9
H -0.4 -1.3 -4.8
H -1.8 -0.9 -3.8
H -1.3 -2.6 -4.0
H 0.4 -0.4 -2.5
H 0.8 -2.1 -2.7
H -1.2 -2.8 -1.4
H -1.7 -1.1 -1.2
H 1.5 0.2 -0.3
H -0.3 0.5 -0.2
H -0.3 0.3 2.2
H -1.4 3.7 1.6
H 2.4 0.9 4.1
H 0.9 2.4 4.8
H -0.6 2.7 2.5

Bond lengths, start to saddle to product (Å; atoms in order): C6-O7 1.43, 1.85, 2.95; N10-H24 1.01, 1.35, 1.97; O7-H24 2.15, 1.15, 0.97